Calculated relative energies of isomers, kJ/mol (gas phase, electronic energies; best shapes found; machine-learned potential)

O=C(S)[C@]12CC[C@H](CO1)O2  0
O=C(S)C1=CCC(O)CO1  6 ± 3
OC(=S)C1=CCC(O)CO1  16 ± 3
O=C1S[C@]12CC[C@H](O)CO2  44 ± 3
C=CC(OCC=O)C(=O)S  98 ± 3

---

C=NC1=C(C)CC(C)(Cl)CO1  0
C=C1CC(C)(Cl)CO/C1=N/C  18 ± 3
CN=C=C(C)CC(C)(Cl)C=O  80 ± 3
C=[NH+][C-]1OCC(C)(Cl)CC1=C  148 ± 3

---

C/C=C/CC(=O)Cl  0
C=C[C@H]1O[C@]1(C)Cl  119 ± 2
C=C(Cl)O/C=C/C  121 ± 2
C=C[CH-]/[O+]=C(\C)Cl  282 ± 9

---

CC(N)[S+](C)O  0
CC([NH3+])S(C)=O  8 ± 2
[CH2-][S+](O)C(C)[NH3+]  128 ± 2

---

CC1SC=C1C(=O)C=O  0
C/C=C(\C=S)C(=O)C=O  17 ± 3
CC1OC(C=O)=C1C=S  75 ± 3
CC1OC(=C=O)/C1=C\S  149 ± 3

---

CN1CCC(C)(N)C1=N  0
CNCCC(C)(N)C#N  54 ± 3
C=CC(C)(N)/C(N)=N/C  70 ± 3
CCN(C)C(=N)C(C)=N  71 ± 3
C[NH+]1C[CH-]C(C)(N)C1=N  321 ± 3

---

CCC(C)(N)N(N)C=O  0
CCC(C)(N)/N=C/ON  116 ± 3
C[CH-]C(C)([NH3+])/N=C/ON  426 ± 3

---

CN1CC(C)(C)CC1=N  0
C=C1NC(C)(C)CN1C  60 ± 3
C=C(C)CC/C(N)=N/C  73 ± 3
C=C(C)CN(C)C(=C)N  135 ± 3
C=C(C)C[NH2+]C(=C)[N-]C  291 ± 3

---

CCCC(C)B(O)O  0
CCCC(C)OBO  54 ± 2
C[C@@H](BO)C[C@H](C)O  186 ± 2

---

COC(=O)/C=N/S  0
COC(=O)/C=[NH+]/[S-]  1 ± 2
COC(=O)CN=S  73 ± 9